Loss of methane, calculated (electronic energies, gas phase; products apart; closed-shell steps only)

(barrier, reaction energy; kcal/mol)
CC(=O)Nc1cccc(-c2ccc(F)cc2)c1 | C.O=C=Nc1cccc(-c2ccc(F)cc2)c1 | 84.2 ± 1.2 | 14.9 ± 1.2
C#CC/C=N/C(=O)COC | C.C#CC/C=N/C(=O)C=O | 90.1 ± 2.1 | 3.9 ± 0.7
CC(=O)Nc1ccc(-c2ccc(C(F)(F)F)cc2)cc1 | C.O=C=Nc1ccc(-c2ccc(C(F)(F)F)cc2)cc1 | 84.0 ± 1.4 | 14.9 ± 1.4
C/C=N\C(C)=O | C.C=CN=C=O | 73.5 ± 0.4 | 10.4 ± 0.4
C=CC/C=N\C(C)=O | C.C=C/C=C\N=C=O | 71.1 ± 0.6 | 3.7 ± 0.6
COC(C)(C)C(C)CO | C.CC(=O)C(C)(C)CO | 94.1 ± 2.0 | -9.3 ± 0.4
CCO/C(C)=C(\SC)C(=O)Cl | C.C=C(OCC)C(=S)C(=O)Cl | 82.7 ± 0.8 | 20.1 ± 0.8
COCc1cccc(OC(F)(F)F)c1 | C.O=Cc1cccc(OC(F)(F)F)c1 | 90.0 ± 2.2 | -3.7 ± 1.0
CC(=O)C1=NNOC1C | C.CC(=O)c1conn1 | 67.9 ± 0.7 | -8.9 ± 0.6
C/C(O)=C(/F)C(C)(C)C | C.C=C(O)C(F)=C(C)C | 84.7 ± 2.1 | 17.4 ± 0.6
CC(C)(O)[C@@H](CF)[C@@](C)(O)F | C.CC(C)(O)C(CF)C(=O)F | 92.4 ± 0.8 | 5.6 ± 0.8
CC1NC=C(CN(C)C)O1 | C.CN(C)Cc1cnco1 | 81.2 ± 0.8 | -5.5 ± 0.7
CC(C)(O)[C@@H](CF)[C@@](C)(O)F | C.CC(=O)[C@@H](CF)[C@@](C)(O)F | 89.0 ± 0.8 | 4.4 ± 0.8
C=C(C)c1ccccc1 | C.C#Cc1ccccc1 | 120.0 ± 0.4 | 33.6 ± 0.4
C=CC/C=N\C(=O)CNC(C)=O | C.C=CC/C=N\C(=O)CN=C=O | 90.0 ± 0.8 | 19.3 ± 0.8
COC(C)(C)C(C)CO | C.C=C(OC)C(C)CO | 109.3 ± 0.4 | 13.8 ± 0.4
C/C=C(\S)[C@@H](C)[C@@H](C)N | C.C/C=C(\S)C(C)C=N | 86.5 ± 2.1 | 15.5 ± 0.6
COC(C)(CS)SC[SiH3] | C.CC1(CS)O[SiH2]CS1 | 71.9 ± 0.6 | -40.9 ± 0.6
CCNC(C)(C)CSC | C.CCN/C(C)=C\SC | 93.9 ± 0.7 | 12.8 ± 0.6
C/C(O)=N\F | C.O=C=NF | 93.5 ± 0.4 | 28.0 ± 0.3
CC#Cc1cccc(NC(C)=O)c1 | C.CC#Cc1cccc(N=C=O)c1 | 84.1 ± 0.9 | 16.1 ± 0.9
CC(=O)Nc1cccc(C(=O)O)c1 | C.O=C=Nc1cccc(C(=O)O)c1 | 84.3 ± 0.9 | 17.1 ± 0.9